Calculated barriers (gas phase, electronic energies; closed-shell steps only; from a machine-learned potential, ±0.6 kcal/mol)

reactant: C[C@H]1C[C@H]1/C=C\F
product: C=CC/C=C\CF
barrier: 39.4 kcal/mol

reactant: C[C@H]1C[C@H]1/C=C\F
product: C=CC/C=C/CF
barrier: 52.7 kcal/mol

* * *

reactant: CCCC(O)N(S)CF
product: CCCC=O.FCNS
barrier: 49.7 kcal/mol

reactant: CCCC(O)N(S)CF
product: CC/C=C/N(S)CF.O
barrier: 67.1 kcal/mol

reactant: CCCC(O)N(S)CF
product: CCC.O=CN(S)CF
barrier: 86.2 kcal/mol

* * *

reactant: C[C@H]1C=NO[C@@H](N)C1
product: CC(CC=N)CN=O
barrier: 52.1 kcal/mol

reactant: C[C@H]1C=NO[C@@H](N)C1
product: CC(/C=N\O)CC=N
barrier: 52.3 kcal/mol

reactant: C[C@H]1C=NO[C@@H](N)C1
product: C/C=C/N=O.C=CN
barrier: 56.0 kcal/mol

reactant: C[C@H]1C=NO[C@@H](N)C1
product: CC(/C=N\O)/C=C/N
barrier: 60.6 kcal/mol

reactant: C[C@H]1C=NO[C@@H](N)C1
product: C[C@@H]1C[C@@H]2N[C@H]1NO2
barrier: 67.8 kcal/mol